Calculated reactions and barriers (gas phase, no zero-point energy; ±1.8 kJ/mol)

N[B:3]1C(=O)[CH:2]1[CH3:1] → N[BH:3]C(=O)[CH:2]=[CH2:1] (rearrangement): broken C1–H4, C2–B3; formed B3–H4; Ea = 113 kJ/mol, reaction energy -122 kJ/mol

C[CH:1]1C(=O)[B:2]1[NH2:3] → C[CH2:1]C(=O)[B:2]=[NH:3] (rearrangement): broken C1–B2, N3–H4; formed C1–H4; Ea = 243 kJ/mol, reaction energy -93 kJ/mol